Computed reactant, transition state and product (gas phase, electronic energies; ±2 kJ/mol)

C#CCC(C)(CN)N(C)O → C#C/C=C(\C)CN.CNO

Reactant (Å):
C 1.47 -0.34 3.17
C 1.30 0.22 2.11
C 1.09 0.87 0.82
C -0.14 0.33 0.06
C -1.40 0.77 0.80
C -0.14 -1.20 -0.01
N 1.07 -1.72 -0.67
N -0.12 1.01 -1.25
C -1.20 0.65 -2.15
O 1.10 0.74 -1.94
H 1.64 -0.81 4.10
H 0.95 1.94 0.96
H 1.97 0.75 0.20
H -1.32 0.50 1.85
H -1.53 1.84 0.71
H -2.30 0.28 0.40
H -0.27 -1.59 1.00
H -1.00 -1.52 -0.60
H 0.97 -2.71 -0.85
H 1.86 -1.63 -0.05
H -1.19 -0.41 -2.44
H -1.08 1.24 -3.05
H -2.16 0.89 -1.70
H 1.21 -0.23 -1.89

Transition state (Å), 242 kJ/mol above it:
C 0.67 1.00 3.46
C 0.86 0.78 2.28
C 1.06 0.57 0.89
C -0.02 -0.16 0.10
C -1.36 -0.17 0.81
C 0.30 -1.57 -0.40
N 1.65 -1.65 -0.95
N -0.05 0.85 -1.12
C -1.33 1.38 -1.58
O 0.60 0.38 -2.29
H 0.51 1.21 4.49
H 0.65 1.47 -0.34
H 2.07 0.26 0.65
H -1.28 -0.82 1.68
H -1.63 0.81 1.18
H -2.16 -0.55 0.16
H 0.14 -2.25 0.44
H -0.40 -1.84 -1.19
H 1.80 -2.55 -1.39
H 2.34 -1.56 -0.21
H -1.95 0.57 -1.96
H -1.12 2.08 -2.38
H -1.82 1.89 -0.76
H 1.27 -0.27 -1.96

Product (Å), at 43 kJ/mol:
C 1.29 1.84 3.31
C 1.18 1.04 2.42
C 1.08 0.09 1.35
C 0.04 -0.73 1.18
C -1.16 -0.73 2.07
C -0.03 -1.71 0.05
N 1.16 -1.71 -0.80
N -0.44 1.03 -1.79
C -1.05 1.47 -3.03
O 0.96 0.85 -2.06
H 1.39 2.55 4.10
H -0.46 1.81 -1.14
H 1.90 0.08 0.65
H -1.30 -1.71 2.53
H -1.07 0.01 2.86
H -2.06 -0.51 1.49
H -0.26 -2.69 0.47
H -0.88 -1.43 -0.58
H 1.05 -2.38 -1.54
H 1.97 -2.01 -0.26
H -1.08 0.64 -3.73
H -0.51 2.30 -3.49
H -2.07 1.79 -2.81
H 1.14 -0.02 -1.66

Bond lengths, start to saddle to product (Å; atoms in order): C3–H12 1.09, 1.58, 3.39; C4–N8 1.48, 1.59, 3.48; N8–H12 2.62, 1.21, 1.02


C#CC(C)N(C)C#N → CC=C=CN=C=NC ([3,3] sigmatropic shift)

Reactant (Å):
C -0.89 -0.07 2.43
C -0.79 -0.17 1.24
C -0.63 -0.27 -0.22
C -1.56 0.69 -0.95
N 0.77 -0.04 -0.63
C 1.72 -1.03 -0.13
C 1.18 1.23 -0.55
N 1.55 2.34 -0.53
H -0.99 0.02 3.49
H -0.85 -1.29 -0.53
H -2.59 0.46 -0.69
H -1.35 1.71 -0.68
H -1.44 0.57 -2.03
H 2.70 -0.80 -0.54
H 1.41 -2.01 -0.47
H 1.77 -1.02 0.96

Transition state (Å), 169 kJ/mol above it:
C 0.00 -2.32 -0.78
C 0.45 -1.64 0.17
C 0.58 -0.37 0.67
C 1.90 0.36 0.60
N -0.52 0.73 -0.62
C -1.59 1.38 0.14
C -0.83 -0.14 -1.50
N -0.81 -1.18 -2.08
H -0.13 -3.28 -1.23
H -0.04 -0.12 1.52
H 2.38 0.18 -0.36
H 2.56 -0.00 1.39
H 1.75 1.42 0.73
H -2.12 2.08 -0.50
H -1.14 1.94 0.95
H -2.31 0.67 0.55

Product (Å), at 19 kJ/mol:
C -0.03 -1.90 -0.78
C 0.61 -1.42 0.26
C 1.24 -0.92 1.29
C 2.59 -0.27 1.24
N -1.37 1.22 -1.48
C -2.43 1.94 -0.80
C -1.15 0.03 -1.46
N -0.90 -1.16 -1.61
H 0.09 -2.93 -1.08
H 0.76 -0.98 2.26
H 2.98 -0.26 0.22
H 3.30 -0.81 1.87
H 2.54 0.75 1.61
H -2.93 2.59 -1.51
H -2.00 2.56 -0.02
H -3.17 1.27 -0.36

Bond lengths, start to saddle to product (Å; atoms in order): C3–N5 1.47, 2.02, 4.37; C1–N8 4.53, 1.91, 1.42


C/C=C/C(C)C(O)=S → C/C=C/C(C)C(=O)S ([1,3] hydrogen shift)

Reactant (Å):
C 0.95 2.71 -0.86
C 0.82 1.47 -0.03
C 0.07 0.42 -0.36
C -0.03 -0.82 0.47
C 0.47 -2.05 -0.30
C -1.45 -1.06 0.92
O -1.52 -1.24 2.24
S -2.76 -1.12 -0.05
H 1.99 2.88 -1.16
H 0.64 3.59 -0.30
H 0.34 2.65 -1.76
H 1.38 1.44 0.89
H -0.51 0.43 -1.28
H 0.57 -0.70 1.37
H 0.38 -2.95 0.30
H -0.12 -2.18 -1.21
H 1.51 -1.90 -0.57
H -2.45 -1.41 2.45

Transition state (Å), 120 kJ/mol above it:
C 0.92 2.72 -0.86
C 0.84 1.48 -0.02
C 0.11 0.41 -0.32
C 0.06 -0.83 0.52
C 0.50 -2.06 -0.28
C -1.32 -1.05 1.05
O -1.55 -1.25 2.28
S -2.78 -1.12 0.17
H 1.94 2.91 -1.18
H 0.59 3.59 -0.29
H 0.29 2.63 -1.74
H 1.43 1.47 0.89
H -0.49 0.40 -1.22
H 0.70 -0.71 1.39
H 0.43 -2.97 0.33
H -0.13 -2.19 -1.16
H 1.53 -1.94 -0.60
H -2.80 -1.35 1.79

Product (Å), at -7 kJ/mol:
C 0.84 2.73 -0.86
C 0.85 1.49 -0.02
C 0.14 0.39 -0.29
C 0.17 -0.84 0.56
C 0.50 -2.09 -0.26
C -1.15 -1.05 1.29
O -1.24 -1.22 2.48
S -2.60 -1.06 0.23
H 1.84 2.96 -1.22
H 0.50 3.58 -0.29
H 0.18 2.61 -1.72
H 1.48 1.50 0.86
H -0.49 0.37 -1.17
H 0.90 -0.72 1.36
H 0.48 -2.99 0.35
H -0.21 -2.21 -1.08
H 1.50 -1.98 -0.69
H -3.43 -1.33 1.24

Changing bonds at start, saddle and product (Å; atoms numbered as listed): O7–H18 0.97, 1.34, 2.52; S8–H18 2.53, 1.64, 1.34